Isomers, calculated energies in kcal/mol (electronic energies, gas phase; best shapes found; from a machine-learned potential, ±0.5 kcal/mol)

| isomer | energy |
|---|---|
| C=C(Cl)C(C)=N | 0.0 |
| C=C(N)C(=C)Cl | 4.4 |
| NC1=C(Cl)CC1 | 9.1 |
| CC1(Cl)CC1=N | 24.6 |

| isomer | energy |
|---|---|
| CC1(C)SC1C=O | 0.0 |
| C=C(C)C(S)C=O | 7.0 |
| C=C(C)/C(S)=C\O | 9.8 |
| C=C(C)[C@@H]1S[C@@H]1O | 10.6 |
| C=C1COCC1S | 11.1 |
| C=C1C[C@@H](O)[C@H]1S | 19.5 |
| C=C1C[C@@H](O)[C@@H]1S | 20.5 |